Computed activation energies (electronic energies, gas phase; relative to separate molecules)

product, barrier (kcal/mol)

CC(=O)NC(C)Br
C/C=[NH+]/C(C)=O.[Br-]	29 ± 1
C=CBr.CC(=N)O	66 ± 1
C=C(O)NC(C)Br	68 ± 1
CC(=N)OC(C)Br	79 ± 1


C=CC=C.CP(C)CCBr
C/C=C\CC(CBr)P(C)C	50 ± 2
C/C=C\CC(Br)CP(C)C	53 ± 2
C=CC(C)CP(C)CCBr	92 ± 1